Calculated reaction energies (gas phase, electronic energies; reactants and products apart; from a machine-learned potential, ±0.03 eV)

reactant: C1CC([OH:1])=[CH:2]S1.Cl[CH2:3][Br:4]
product: Cl[CH2:3][CH:2]1SCCC1=[O:1].[BrH:4]
bonds: broken O1-H5, C3-Br4; formed C2-C3, H5-Br4
reaction energy: -0.90 eV

reactant: Br[CH2:3][Cl:2].OC1=[CH:1]SCC1
product: OC1=[C:1]([CH2:3]Br)SCC1.[ClH:2]
bonds: broken C1-H4, Cl2-C3; formed C1-C3, H4-Cl2
reaction energy: -0.59 eV